CC(=O)OC(=O)C[SiH3] with 10 partners: lowest computed barriers found (electronic energies, gas phase; reactants and products apart)

dimethylamine: CC(=O)O.CN(C)C(=O)C[SiH3], barrier 0.04 ± 0.03 eV, ΔE -0.78 ± 0.03 eV
phosphoric acid: CC(=O)O.O=C(C[SiH3])OP(=O)(O)O, barrier 0.24 ± 0.04 eV, ΔE -0.33 ± 0.04 eV
hydroxylamine: CC(=O)O.O=C(C[SiH3])NO, barrier 0.34 ± 0.03 eV, ΔE -0.62 ± 0.03 eV
dimethylborane: CB(C)OC(C)=O.O=CC[SiH3], barrier 0.48 ± 0.03 eV, ΔE -1.46 ± 0.03 eV
water: CC(=O)O.O=C(O)C[SiH3], barrier 0.76 ± 0.03 eV, ΔE -0.57 ± 0.03 eV
vinyl alcohol: CC(O)(CC=O)OC(=O)C[SiH3], barrier 0.77 ± 0.03 eV, ΔE -0.84 ± 0.03 eV
ozone: CC(=O)OC(=O)C([SiH3])OOO, barrier 1.16 ± 0.09 eV, ΔE -1.70 ± 0.03 eV
isoprene: C/C=C(/C)C[SiH2]CC(=O)OC(C)=O, barrier 1.48 ± 0.04 eV, ΔE -1.41 ± 0.04 eV
methanethiol: CSC(C)(O)OC(=O)C[SiH3], barrier 1.67 ± 0.03 eV, ΔE -0.37 ± 0.03 eV
1,3-butadiene: C=CCCO/C(=C\[SiH3])OC(C)=O, barrier 2.06 ± 0.04 eV, ΔE +0.25 ± 0.04 eV